Computed barriers and reaction energies (gas phase, no zero-point energy; relative to separate molecules; products apart, ions in contact)

C[S:2][C:1](=O)Cc1ccc(C(F)(F)F)cc1.[FH:3] → C[SH:2].O=[C:1](Cc1ccc(C(F)(F)F)cc1)[F:3] (exchange): broken C1–S2, F3–H4; formed C1–F3, S2–H4; activation energy 159 ± 5 kJ/mol, reaction energy +25 ± 5 kJ/mol

CSC(=O)C[c:1]1ccc(C(F)(F)F)c[cH:2]1.[FH:3] → CSC(=O)C[C:1]1([F:3])C=CC(C(F)(F)F)=C[CH2:2]1 (addition): broken F3–H4; formed C1–F3, C2–H4; activation energy 261 ± 5 kJ/mol, reaction energy +82 ± 5 kJ/mol

CSC(=O)Cc1cc[c:1](C(F)(F)F)[cH:2]c1.[FH:3] → CSC(=O)CC1=C[C@@H:2]([F:3])[C@H:1](C(F)(F)F)C=C1 (addition): broken F3–H4; formed C1–H4, C2–F3; activation energy 265 ± 5 kJ/mol, reaction energy +86 ± 5 kJ/mol

CSC(=O)Cc1ccc(C(F)(F)F)[cH:2][cH:1]1.[FH:3] → CSC(=O)CC1=CC=C(C(F)(F)F)[CH:2]([F:3])[CH2:1]1 (addition): broken F3–H4; formed C1–H4, C2–F3; activation energy 268 ± 5 kJ/mol, reaction energy +78 ± 5 kJ/mol

CSC(=O)C[c:1]1cc[c:2](C(F)(F)F)cc1.[FH:3] → CSC(=O)C[C@:1]1([F:3])C=C[C@H:2](C(F)(F)F)C=C1 (addition): broken F3–H4; formed C1–F3, C2–H4; activation energy 278 ± 5 kJ/mol, reaction energy +82 ± 5 kJ/mol

* * *

CSC(=O)C[C:1](N)=[O:2].[FH:3] → CSC(=O)C[C:1](N)([OH:2])[F:3] (addition): broken F3–H4; formed C1–F3, O2–H4; activation energy 114 ± 3 kJ/mol, reaction energy +8 ± 3 kJ/mol

CS[C:1](CC(N)=O)=[O:2].[FH:3] → CS[C:1](CC(N)=O)([OH:2])[F:3] (addition): broken F3–H4; formed C1–F3, O2–H4; activation energy 151 ± 3 kJ/mol, reaction energy -2 ± 3 kJ/mol

C[S:2][C:1](=O)CC(N)=O.[FH:3] → C[SH:2].NC(=O)C[C:1](=O)[F:3] (exchange): broken C1–S2, F3–H4; formed C1–F3, S2–H4; activation energy 166 ± 3 kJ/mol, reaction energy +25 ± 3 kJ/mol

* * *

CS[C:1](CCN)=[O:2].[FH:3] → CS[C:1](CCN)([OH:2])[F:3] (addition): broken F3–H4; formed C1–F3, O2–H4; activation energy 152 ± 2 kJ/mol, reaction energy -7 ± 2 kJ/mol

C[S:2][C:1](=O)CCN.[FH:3] → C[SH:2].NCC[C:1](=O)[F:3] (exchange): broken C1–S2, F3–H4; formed C1–F3, S2–H4; activation energy 161 ± 2 kJ/mol, reaction energy +16 ± 2 kJ/mol

* * *

CS[C:1](C[N+](=O)[O-])=[O:2].[FH:3] → CS[C:1](C[N+](=O)[O-])([OH:2])[F:3] (addition): broken F3–H4; formed C1–F3, O2–H4; activation energy 160 ± 3 kJ/mol, reaction energy -8 ± 3 kJ/mol

CSC(=O)C[N+](=O)[O-:1].[FH:2] → CSC(=O)C[N+](=O)[OH:1].[F-:2] (hydrogen transfer between molecules): broken F2–H3; formed O1–H3; activation energy 171 ± 3 kJ/mol, reaction energy +167 ± 3 kJ/mol

CSC(=O)[CH2:1][N+:2]([O-])=[O:3].[FH:4] → CSC(=O)[CH2:1][F:4].O=[N:2][OH:3] (exchange): broken C1–N2, F4–H5; formed C1–F4, O3–H5; activation energy 269 ± 3 kJ/mol, reaction energy +14 ± 3 kJ/mol

* * *

CS[C:1](CC(C)=O)=[O:2].[FH:3] → CS[C:1](CC(C)=O)([OH:2])[F:3] (addition): broken F3–H4; formed C1–F3, O2–H4; activation energy 148 ± 3 kJ/mol, reaction energy -5 ± 3 kJ/mol

CSC(=O)C[C:1](C)=[O:2].[FH:3] → CSC(=O)C[C:1](C)([OH:2])[F:3] (addition): broken F3–H4; formed C1–F3, O2–H4; activation energy 150 ± 3 kJ/mol, reaction energy -55 ± 3 kJ/mol

* * *

COC[C:1](SC)=[O:2].[FH:3] → COC[C:1](SC)([OH:2])[F:3] (addition): broken F3–H4; formed C1–F3, O2–H4; activation energy 149 ± 2 kJ/mol, reaction energy +3 ± 2 kJ/mol

COC[C:1](=O)[S:2]C.[FH:3] → COC[C:1](=O)[F:3].C[SH:2] (exchange): broken C1–S2, F3–H4; formed C1–F3, S2–H4; activation energy 153 ± 2 kJ/mol, reaction energy +23 ± 2 kJ/mol

CSC(=O)[CH2:1][O:2]C.[FH:3] → CSC(=O)[CH2:1][F:3].C[OH:2] (exchange): broken C1–O2, F3–H4; formed C1–F3, O2–H4; activation energy 292 ± 2 kJ/mol, reaction energy +23 ± 2 kJ/mol

CSC(=O)C[O:1][CH3:2].[FH:3] → CSC(=O)C[OH:1].[CH3:2][F:3] (exchange): broken O1–C2, F3–H4; formed O1–H4, C2–F3; activation energy 299 ± 2 kJ/mol, reaction energy +9 ± 2 kJ/mol

CO[CH2:1][C:2](=O)SC.[FH:3] → CO[CH3:1].CS[C:2](=O)[F:3] (exchange): broken C1–C2, F3–H4; formed C1–H4, C2–F3; activation energy 329 ± 2 kJ/mol, reaction energy +14 ± 2 kJ/mol